Calculated reaction energies (electronic energies, gas phase; products apart; closed-shell steps only; machine-learned potential, ±0.02 eV)

{
 "reactant": "NC1CCCC=C1Br",
 "reactions_ev": [
  {
   "product": "BrC1=CCCC=C1.N",
   "reaction_energy": 0.65,
   "type": "loss of ammonia"
  },
  {
   "product": "C=C.C=C/C(Br)=C/N",
   "reaction_energy": 1.69,
   "type": "retro-[4+2] cycloaddition"
  },
  {
   "product": "Br[C@]12CCCC[C@H]1N2",
   "reaction_energy": 0.47
  },
  {
   "product": "N=CCCC/C=C/Br",
   "reaction_energy": 0.85
  }
 ]
}